Computed reactant, transition state and product (gas phase, no zero-point energy; ±0.6 kcal/mol)

C=CC(C)(OC)ONC → C/C=C(\C)ONC.C=O (loss of formaldehyde)

Reactant (Å):
C 2.15 -0.32 -1.87
C 1.53 0.35 -0.90
C 0.18 0.03 -0.32
C -0.59 -1.05 -1.06
O 0.33 -0.28 1.06
C 0.91 -1.53 1.34
O -0.49 1.27 -0.36
N -1.81 1.16 0.19
C -1.83 1.95 1.41
H 3.14 -0.03 -2.20
H 1.70 -1.17 -2.35
H 2.00 1.21 -0.43
H -0.81 -0.71 -2.07
H -1.53 -1.23 -0.54
H -0.02 -1.97 -1.12
H 1.15 -1.53 2.40
H 0.22 -2.35 1.13
H 1.83 -1.69 0.77
H -2.36 1.66 -0.51
H -1.28 1.41 2.18
H -1.38 2.94 1.28
H -2.86 2.06 1.72

Transition state (Å), 46 kcal/mol above it:
C 2.19 -0.76 -1.08
C 1.40 0.39 -1.00
C 0.04 0.29 -0.73
C -0.82 -0.85 -1.14
O 0.38 -0.36 1.17
C 1.25 -1.32 1.30
O -0.54 1.49 -0.49
N -1.93 1.39 -0.14
C -2.04 1.67 1.29
H 3.27 -0.63 -1.16
H 1.82 -1.65 -1.56
H 1.87 1.34 -0.75
H -1.31 -0.61 -2.09
H -1.58 -1.04 -0.40
H -0.22 -1.75 -1.28
H 2.03 -1.17 2.05
H 0.89 -2.35 1.22
H 2.02 -1.26 0.24
H -2.31 2.18 -0.65
H -1.60 0.84 1.83
H -1.53 2.59 1.57
H -3.10 1.74 1.52

Product (Å), at +8 kcal/mol:
C 2.32 -1.09 -0.90
C 1.47 0.12 -0.68
C 0.15 0.22 -0.88
C -0.80 -0.86 -1.28
O -0.61 -1.03 2.39
C 0.47 -1.28 1.91
O -0.37 1.50 -0.78
N -1.74 1.50 -0.33
C -1.74 1.99 1.04
H 3.10 -0.89 -1.63
H 1.75 -1.95 -1.25
H 1.97 1.03 -0.38
H -1.41 -0.54 -2.12
H -1.48 -1.10 -0.46
H -0.26 -1.76 -1.56
H 1.37 -0.71 2.17
H 0.60 -2.12 1.20
H 2.82 -1.39 0.03
H -2.15 2.21 -0.93
H -1.32 1.23 1.69
H -1.19 2.92 1.15
H -2.78 2.15 1.33

Changing bonds at start, saddle and product (Å; atoms numbered as listed): C3-O5 1.42, 2.04, 3.59; C6-H18 1.09, 1.31, 3.02; C1-H18 2.98, 1.42, 1.09